[R]CN(C)C=O (loss of carbon monoxide): calculated barriers against R (gas phase, no zero-point energy; products apart; closed-shell steps only; lowest routes found; machine-learned potential, ±0.6 kcal/mol)

R = cyanomethyl: CN(C=O)CCC#N → CNCCC#N.[C-]#[O+]

barrier, reaction energy (kcal/mol)
- trifluoromethoxy  83  13
- trifluoromethyl  84  15
- phenyl  84  18
- 4-pyridyl  84  17
- fluoro  84  13
- 4-fluorophenyl  84  18
- trimethylsilyl  84  18
- H  84  18
- cyclobutyl  84  18
- 2-hydroxyethyl  85  19
- amino  85  17
- tert-butyl  86  17
- dimethylphosphino  86  18
- difluoromethyl  86  16
- methoxy  86  17
- chloromethyl  86  17
- cyanomethyl  86  17
- acetoxy  86  14
- methylthio  88  17